Ring opening, calculated (gas phase, electronic energies; closed-shell steps only; machine-learned potential)

(reaction energy, barrier; eV)
- COC1=CNCN=C1 → C=N/C=C(\C=N)OC: 0.64 ± 0.02, 1.34 ± 0.02
- O=C1OC([SiH3])=C1F → O=C=C(F)C(=O)[SiH3]: -0.05 ± 0.02, 0.40 ± 0.02
- CNNC1=C(C)CS1 → CN[NH+]=C=C(C)C[S-]: 1.75 ± 0.03, 2.03 ± 0.02
- [S-]C1=CC[NH+]=C1 → C=CC(=S)C=N: -0.19 ± 0.02, 1.14 ± 0.02
- COC1=C(C)CN1C → C=C(C)/C(=N/C)OC: -0.80 ± 0.02, 1.28 ± 0.02
- NC1C=N/C1=C\Cl → N/C=C\N=C=CCl: -0.19 ± 0.02, 2.00 ± 0.02
- CC1CC(N)=C(CO)N1 → C=C(N)[C-](CO)/[NH+]=C/C: 1.59 ± 0.03, 2.80 ± 0.03
- Cl[C@H]1OC2=C[C@H]1C2 → C=C1C=CC(Cl)O1: -4.45 ± 0.09, 0.54 ± 0.09
- C/C=C(/O)C1CC=C1C → C=C/C(C)=C/C(O)=C\C: -0.40 ± 0.02, 1.41 ± 0.02
- CCC(S)(CF)C1=CCN1 → C=CC(=N)C(S)(CC)CF: -0.73 ± 0.03, 1.33 ± 0.03
- C=NC1=C(C)C(=C=O)C1 → C=NC(=C)C(C)=C=C=O: 0.22 ± 0.03, 1.76 ± 0.03
- OP1SNC=C1S → O/P=C(S)\C=[NH+]/[S-]: 1.06 ± 0.02, 1.17 ± 0.02
- CNCC1=C(S)OC1 → C=C(CNC)C(=O)S: -1.46 ± 0.02, 1.03 ± 0.02
- NN1C=CCNC1 → C=[NH+]C/C=C\[N-]N: 2.43 ± 0.09, 2.52 ± 0.09
- CC(C)(O)C1(S)CN1 → [CH2-]/[NH+]=C(\S)C(C)(C)O: 0.74 ± 0.02, 2.20 ± 0.03